Calculated relative energies of isomers, kcal/mol (gas phase, electronic energies; best shapes found)

CC(O)=C=C=NC(=O)O < CC(O)=C=C(O)N=C=O < CC(O)(O)C#CN=C=O
0.0, 0.2 ± 0.6, 7.1 ± 0.6

---

C=C1SCC(=N)/C1=C/C < C=C1SCC(=N)/C1=C\C < C=C1SCC2=C1C(C)N2 < C=C1SC[C@@H]2N3[C@H](C)[C@@]123 < C=C1SC[C@@H]2N3[C@@H](C)[C@@]123
0.0, 0.4 ± 0.6, 24.8 ± 0.6, 32.0 ± 0.6, 34.3 ± 0.6

---

FC1(F)CCCCN1 < CC1CCC(F)(F)N1 < C/C=C\CC(N)(F)F < C[C@@H]1C[C@H](F)[C@H](F)N1 < C/C=N/C(F)(F)CC < C=CCCC(N)(F)F
0.0, 2.5 ± 0.6, 13.4 ± 0.6, 14.3 ± 0.6, 14.6 ± 0.6, 15.3 ± 0.6

---

C=C1CCNSC1(CC)OC < CO[C@@]12SNCC[C@]1(C)[C@@H]2C < C=NSC(CC)(OC)C(=C)C < CC/C(OC)=C(\C)CCN=S < CC/C(OC)=C(/C)CCN=S
0.0, 10.3 ± 0.8, 14.8 ± 0.8, 27.9 ± 2.1, 29.1 ± 2.1

---

C=C(CC(=O)C#N)N=C=O < C=C1COC(C(=O)C#N)=N1 < N#CC(=O)C(=O)N=C1CC1 < O=C=C=NC1(N=C=O)CC1
0.0, 13.7 ± 0.7, 40.2 ± 0.7, 48.8 ± 0.7

---

C/C=C1\C(C)=COC1(F)Br < C=C[C@]1(C(=O)F)[C@@H](C)[C@@H]1Br < C=CC1=C(F)O[C@@H](Br)[C@@H]1C < C[C@@H]1C2=CC[C@]2(F)O[C@H]1Br
0.0, 2.1 ± 0.7, 3.9 ± 0.7, 22.8 ± 0.7